Calculated reactions (electronic energies, gas phase; relative to separate molecules)

CC(/C=C\[SH:1])=[CH:2]\CO → C/C(=C/C=[S:1])[CH2:2]CO ([1,5] hydrogen shift): broken S1–H3; formed C2–H3; Ea = 23 ± 1 kcal/mol; energy change -5 ± 1 kcal/mol

C[C:1](/[CH:2]=C\[SH:3])=[CH:4]\CO → C[C@H:1]1[C@H:2](C=[S:3])[C@H:4]1CO (rearrangement): broken S3–H5; formed C1–H5, C2–C4; Ea = 48 ± 2 kcal/mol; energy change +4 ± 1 kcal/mol

---

COc1c[cH:2]c(C2CS2)c[cH:1]1.C[BH:3]C → COC1=C[CH2:2]C([C@@H]2CS2)=C[C@H:1]1[B:3](C)C (addition): broken B3–H4; formed C1–B3, C2–H4; Ea = 38 ± 1 kcal/mol; energy change -4 ± 1 kcal/mol

CO[c:2]1cc[c:1](C2CS2)cc1.C[BH:3]C → CO[C@H:2]1C=C[C@:1]([C@@H]2CS2)([B:3](C)C)C=C1 (addition): broken B3–H4; formed C1–B3, C2–H4; Ea = 40 ± 1 kcal/mol; energy change +7 ± 1 kcal/mol

COc1c[cH:1]c(C2CS2)c[cH:2]1.C[BH:3]C → COC1=C[C@H:1]([B:3](C)C)C([C@@H]2CS2)=C[CH2:2]1 (addition): broken B3–H4; formed C1–B3, C2–H4; Ea = 42 ± 1 kcal/mol; energy change -3 ± 1 kcal/mol

C[BH:4]C.C[O:3][c:2]1cc[c:1](C2CS2)cc1 → C[O+:3]1[C@:2]2(C=C[C@@H:1]([C@@H]3CS3)C=C2)[B-:4]1(C)C (two become one): broken B4–H5; formed C1–H5, C2–B4, O3–B4; Ea = 47 ± 1 kcal/mol; energy change +9 ± 1 kcal/mol

CB[CH3:3].COc1c[cH:1]c(C2CS2)c[cH:2]1 → CB[CH2:3][C@H:2]1C=C([C@@H]2CS2)[CH2:1]C=C1OC (addition): broken C3–H4; formed C1–H4, C2–C3; Ea = 66 ± 1 kcal/mol; energy change +10 ± 1 kcal/mol

---

C1[S:1][CH2:2]1.[NH3:3] → C([SH:1])[CH2:2][NH2:3] (two become one): broken S1–C2, N3–H4; formed S1–H4, C2–N3; Ea = 50 ± 1 kcal/mol; energy change -13 ± 1 kcal/mol